Computed reactant, transition state and product (gas phase, electronic energies; ±2 kJ/mol)

C=C1C[C@@]12C(=C=O)[C@@H]2O → C=C1CC1(C=O)C=C=O

Start (Å)
C 0.044 -0.475 2.435
C 0.149 0.149 1.276
C 0.630 1.334 0.517
C -0.025 0.148 -0.151
C 0.260 -0.702 -1.322
C 0.694 -1.895 -1.608
O 1.147 -2.907 -1.959
C -1.075 -0.015 -1.181
O -1.417 1.019 -2.033
H 0.390 -0.013 3.349
H -0.392 -1.462 2.495
H 0.049 2.247 0.564
H 1.699 1.460 0.400
H -1.940 -0.621 -0.955
H -0.608 1.478 -2.282

Saddle point (Å), 127 kJ/mol above the start
C 0.088 -0.652 2.234
C 0.175 0.141 1.181
C 0.511 1.433 0.598
C 0.026 0.227 -0.278
C 0.835 -0.439 -1.305
C 0.893 -1.697 -1.601
O 1.089 -2.789 -2.002
C -1.284 0.276 -0.867
O -1.474 0.621 -2.097
H 0.352 -0.300 3.220
H -0.235 -1.678 2.126
H -0.158 2.273 0.736
H 1.555 1.670 0.432
H -2.200 0.021 -0.340
H -0.565 0.640 -2.494

Product (Å), -147 kJ/mol from the start
C -0.102 -0.989 1.870
C 0.002 -0.037 0.961
C 0.400 1.301 0.571
C -0.226 0.297 -0.456
C 0.605 -0.311 -1.521
C 1.334 -1.381 -1.291
O 1.989 -2.317 -1.079
C -1.620 0.650 -0.832
O -2.093 0.473 -1.927
H 0.235 -0.828 2.885
H -0.517 -1.954 1.618
H -0.214 2.141 0.874
H 1.449 1.511 0.420
H -2.205 1.121 -0.020
H 0.574 0.071 -2.530

Changing bonds at start, saddle and product (Å; atoms numbered as listed): C5–C8 1.51, 2.28, 2.52; O9–H15 0.96, 0.99, 2.76; C5–H15 2.53, 2.13, 1.08


CCCC1(O)NO1 → CCC/C(O)=[NH+]/[O-] (ring opening)

Start (Å)
C 0.485 1.920 -1.261
C 0.440 1.029 -0.029
C -0.132 -0.344 -0.357
C -0.189 -1.240 0.845
O 1.056 -1.486 1.347
N -1.140 -2.299 0.968
O -1.202 -1.006 1.769
H 0.850 2.916 -1.017
H -0.507 2.026 -1.702
H 1.144 1.499 -2.021
H 1.440 0.910 0.388
H -0.174 1.492 0.746
H -1.146 -0.240 -0.746
H 0.477 -0.832 -1.121
H 0.949 -2.105 2.076
H -1.861 -2.162 0.258

Saddle point (Å), 158 kJ/mol above the start
C 0.421 1.886 -1.347
C 0.401 0.988 -0.121
C -0.017 -0.439 -0.491
C -0.074 -1.321 0.702
O 1.074 -1.505 1.303
N -1.141 -2.011 1.106
O -1.126 -1.281 2.403
H 0.742 2.892 -1.086
H -0.570 1.958 -1.797
H 1.104 1.501 -2.105
H 1.387 0.951 0.341
H -0.287 1.377 0.630
H -0.988 -0.439 -0.985
H 0.718 -0.863 -1.178
H 0.819 -1.874 2.173
H -1.976 -1.744 0.597

Product (Å), -35 kJ/mol from the start
C 0.497 1.827 -1.548
C 0.429 1.068 -0.233
C -0.035 -0.374 -0.442
C -0.084 -1.140 0.822
O 1.011 -1.327 1.538
N -1.157 -1.662 1.338
O -1.087 -2.308 2.477
H 0.821 2.854 -1.391
H -0.478 1.855 -2.037
H 1.201 1.356 -2.235
H 1.405 1.058 0.251
H -0.259 1.565 0.454
H -1.028 -0.389 -0.897
H 0.646 -0.880 -1.130
H 0.656 -1.848 2.307
H -2.051 -1.581 0.869

Changing bonds at start, saddle and product (Å; atoms numbered as listed): C4–O7 1.39, 2.00, 2.26


C1COC(C2CO2)=N1 → O=CCC1=NCCO1

Start (Å)
O 0.110 0.873 -0.128
C -0.213 -0.443 -0.116
N -0.813 -0.929 0.891
C -1.022 0.193 1.816
C -0.284 1.376 1.167
C 0.185 -1.225 -1.302
C 1.341 -0.824 -2.107
O 0.013 -0.586 -2.565
H -0.629 -0.057 2.799
H -2.091 0.373 1.917
H 0.620 1.658 1.703
H -0.905 2.253 1.012
H -0.113 -2.263 -1.260
H 1.884 -1.585 -2.651
H 1.888 0.064 -1.823

Saddle point (Å), 233 kJ/mol above the start
O 0.050 0.837 -0.070
C -0.049 -0.519 -0.001
N -0.676 -1.027 1.013
C -1.158 0.111 1.796
C -0.451 1.328 1.187
C 0.568 -1.295 -1.009
C 1.181 -0.675 -2.211
O 0.402 0.289 -2.772
H -0.928 -0.029 2.849
H -2.243 0.162 1.694
H 0.396 1.657 1.786
H -1.106 2.170 0.984
H 0.486 -2.365 -0.901
H 1.293 -1.437 -3.002
H 2.203 -0.326 -1.992

Product (Å), -97 kJ/mol from the start
O -0.568 0.734 -0.579
C -0.136 -0.490 -0.179
N -0.387 -0.879 1.002
C -1.153 0.212 1.625
C -1.035 1.373 0.628
C 0.615 -1.251 -1.208
C 1.985 -0.668 -1.470
O 2.473 0.231 -0.837
H -0.732 0.454 2.597
H -2.183 -0.115 1.769
H -0.285 2.103 0.926
H -1.974 1.873 0.407
H 0.742 -2.283 -0.877
H 0.066 -1.271 -2.152
H 2.539 -1.143 -2.298

Bond lengths, start to saddle to product (Å; atoms in order): C6–O8 1.43, 2.38, 2.41; C7–H14 1.08, 1.10, 2.12; C6–H14 2.20, 2.12, 1.09